Isomers by computed energy, kJ/mol (electronic energies, gas phase; best shapes found; machine-learned potential)

CC1CC[Si-]=[NH+]1 < CC(=N)[SiH]1CC1 < C[C@]12CC[Si@H]1N2
0, 151 ± 2, 195 ± 2

---

C=Cc1cocc1S < C=CC1=C([S-])C=[O+]C1 < C=C=C1COC=C1S
0, 111 ± 9, 113 ± 2

---

C=COC(C#N)=C(C)C < C=NC1=COC1=C(C)C < CC(C)=C1OC2CN=C12 < CC(C)C1=C2N=CC2O1
0, 137 ± 3, 270 ± 3, 301 ± 3

---

CC1(C)PC(=O)C(=N)S1 < C[C@]12C[C@](N)(S1)C(=O)P2 < CC1(S)CC(=N)C(=O)P1 < CC(=S)CC(=[NH2+])C([O-])=P
0, 14 ± 3, 20 ± 3, 116 ± 3

---

CC(F)C1=C(O)COC1=S < CC(F)c1c(O)coc1S < COC(=S)C(=C=O)C(C)F < C[C@H](F)C(=C=S)[C@H](O)C=O
0, 46 ± 3, 71 ± 3, 120 ± 3

---

CCSC(=O)CO < O[C@H]1CCS[C@H]1O < O=C(CO)CCS < OCC1(O)CCS1 < OC[C@H](O)[C@H]1CS1
0, 1 ± 2, 27 ± 2, 56 ± 2, 68 ± 2